Substituent effects on [R]C(N)C(=O)NC ([1,3] hydrogen shift), computed (gas phase, electronic energies; closed-shell steps only; lowest routes found; from a machine-learned potential, ±0.6 kcal/mol)

R = cyclopropyl: CNC(=O)C(N)C1CC1 → CN/C(O)=C(\N)C1CC1

| R | barrier (kcal/mol) | reaction energy (kcal/mol) |
|---|---|---|
| cyano | 58.6 | +12.7 |
| silyl | 59.4 | +20.3 |
| formyl | 60.0 | +5.4 |
| acetyl | 61.8 | +6.6 |
| trifluoromethyl | 61.8 | +20.0 |
| dihydroxyboryl | 63.8 | +19.3 |
| methylthio | 64.2 | +18.1 |
| mercapto | 65.3 | +19.6 |
| chloromethyl | 65.5 | +25.2 |
| dimethylphosphino | 65.5 | +25.0 |
| difluoromethyl | 66.0 | +22.3 |
| propargyl | 66.4 | +24.9 |
| H | 66.5 | +26.3 |
| oxiranyl | 67.0 | +24.2 |
| bromo | 67.2 | +24.8 |
| chloro | 67.8 | +23.8 |
| methoxymethyl | 68.8 | +26.6 |
| ethyl | 69.0 | +26.6 |
| methyl | 69.4 | +27.6 |
| aminomethyl | 69.6 | +27.1 |
| 2-thienyl | 70.0 | +20.5 |
| cyclopropyl | 72.4 | +25.1 |
| amino | 73.1 | +24.6 |